Isomers, calculated energies in kcal/mol (gas phase, electronic energies; best shapes found; ±0.3 kcal/mol)

| isomer | energy |
|---|---|
| C=C([O-])CCOC | 0.0 |
| C=C(CC[O-])OC | 20.2 |
| C=C(O)[CH-]COC | 24.4 |
| [CH2-]OCCC(C)=O | 36.8 |
| [CH-]=C(O)CCOC | 41.6 |